Calculated barriers (gas phase, no zero-point energy; relative to separate molecules; closed-shell steps only; from a machine-learned potential)

CC(C)(N=O)[OH+:1][BH2-:2][C:3](N)=S>>CC(C)(N=O)[O:1][BH2:2].N[CH:3]=S
broken O1–H4, B2–C3; formed H4–C3
activation energy 202 ± 3 kJ/mol

---

C[C@H]1OC[C@@H:2]([F:3])[CH2:1]1>>CC1OC[CH:2]=[CH:1]1.[FH:3]
broken C1–H4, C2–F3; formed F3–H4
activation energy 255 ± 2 kJ/mol

C[C@@H]1C[C@H:1]([F:2])[CH2:3]O1>>CC1C[CH:1]=[CH:3]O1.[FH:2]
broken C1–F2, C3–H4; formed F2–H4
activation energy 265 ± 2 kJ/mol

F[C@H]1C[C@@H:2]([CH3:1])[O:3]C1>>FC(C[CH:2]=[CH2:1])C[OH:3]
broken C1–H4, C2–O3; formed O3–H4
activation energy 282 ± 2 kJ/mol

C[C@@H:1]1[CH2:2][C@H](F)C[O:3]1>>C/[CH:1]=[CH:2]/C(F)C[OH:3]
broken C1–O3, C2–H4; formed O3–H4
activation energy 346 ± 2 kJ/mol

C[C@@H]1C[C@H:1](F)[CH2:2][O:3]1>>CC(C[C:1](F)=[CH2:2])[OH:3]
broken C1–H4, C2–O3; formed O3–H4
activation energy 405 ± 2 kJ/mol

---

C[C@@H]1[C@@H](C)[C:1]1([CH3:2])[F:3]>>C[C@@H]1[C@@H](C)[C:1]1=[CH2:2].[FH:3]
broken C1–F3, C2–H4; formed F3–H4
activation energy 279 ± 2 kJ/mol

C[C@@H]1[C@@H:1]([CH3:2])[C:3]1(C)F>>C[C@H]([CH:1]=[CH2:2])[C@@H:3](C)F
broken C1–C3, C2–H4; formed C3–H4
activation energy 306 ± 9 kJ/mol

C[C@@H:1]1[C@@H:2](C)[C:3]1(C)F>>C[CH2:1]/[C:2](C)=[C:3](\C)F
broken C1–C3, C2–H4; formed C1–H4
activation energy 307 ± 2 kJ/mol

C[C@@H:1]1[C@@H:2](C)[C:3]1(C)F>>C/[C:1](=[CH:2]\C)[CH:3](C)F
broken C1–H4, C2–C3; formed C3–H4
activation energy 308 ± 2 kJ/mol

C[C@@H]1[C@@H:1](C)[C:2]1(C)[F:3]>>CC1[C:1](C)=[C:2]1C.[FH:3]
broken C1–H4, C2–F3; formed F3–H4
activation energy 310 ± 2 kJ/mol

C[C@@H]1[C@@H:1](C)[C:2]1(F)[CH3:3]>>CC([CH2:1]C)[C:2](F)=[CH2:3]
broken C1–C2, C3–H4; formed C1–H4
activation energy 318 ± 9 kJ/mol

---

CO[C@@]1(F)C[O:1][C@:2]1(C)[OH:3]>>COC(F)(C[OH:1])[C:2](C)=[O:3]
broken O1–C2, O3–H4; formed O1–H4
activation energy 178 ± 3 kJ/mol

CO[C@@:1]1([F:2])CO[C@]1(C)[OH:3]>>CO[C@@:1]12CO[C@]1(C)[O:3]2.[FH:2]
broken C1–F2, O3–H4; formed C1–O3, F2–H4
activation energy 201 ± 3 kJ/mol

---

BrCC1[CH:1]=[N:2]1.ClC12C(=[CH:3]1)[CH2:4]2>>Cl[C@@]12C(=[CH:4]1)[C@H:3]2[N:2]1[C@H](CBr)[CH2:1]1
broken C4–H5; formed C1–H5, N2–C3
activation energy 68 ± 3 kJ/mol

BrCC1[CH:1]=[N:2]1.ClC12C(=[CH:3]1)[CH2:4]2>>Cl[C@@]12C(=[CH:4]1)[C@H:3]2[C@H:1]1[C@@H](CBr)[NH:2]1
broken C4–H5; formed C1–C3, N2–H5
activation energy 71 ± 3 kJ/mol

---

CC(C)[C:1]1=C=C[CH2:2][O:3][CH2:4]1>>CC(C)[C:1]#CC=[CH2:2].[O:3]=[CH2:4]
broken C1–C4, C2–O3
activation energy 125 ± 2 kJ/mol

CC(C)C1=C=[CH:1][CH2:2][O:3][CH2:4]1>>CC(C)C(C#[CH:1])=[CH2:4].[CH2:2]=[O:3]
broken C1–C2, O3–C4
activation energy 132 ± 2 kJ/mol

C[CH:2]([CH3:1])[C:3]1=C=[CH:4]COC1>>C1#[C:3]COC[CH2:4]1.C[CH:2]=[CH2:1]
broken C1–H5, C2–C3; formed C4–H5
activation energy 304 ± 2 kJ/mol